Easiest computed reactions found for O=Cc1ccco1, by partner (gas phase, no zero-point energy; relative to separate molecules)

| partner | products | barrier (eV) | reaction energy (eV) |
|---|---|---|---|
| methylborane | CBC1(C=O)CC=CO1 | 0.33 ± 0.03 | -0.57 ± 0.03 |
| acetic acid | CC(=O)OC(O)c1ccco1 | 0.45 ± 0.02 | -0.36 ± 0.02 |
| hydroxyborane | OBOCc1ccco1 | 0.52 ± 0.03 | -2.20 ± 0.03 |
| methylenetrimethylphosphorane | CP1(C)(C)CC2C=CC1(C=O)O2 | 0.61 ± 0.04 | 0.00 ± 0.04 |
| dimethylamine | CN(C)C(O)c1ccco1 | 0.98 ± 0.03 | -0.54 ± 0.03 |
| furan | C1=C[C@@H]2O[C@H]1O[C@@H]2c1ccco1 | 1.18 ± 0.02 | 0.24 ± 0.02 |
| formonitrile oxide | [O-][N+]#CC1C=CO/C1=C/O | 1.40 ± 0.03 | 0.25 ± 0.03 |
| imidazole | O=C[C@@]12C=C[C@@H](O1)[C@@H]1N=CN[C@@H]12 | 1.41 ± 0.04 | 0.40 ± 0.04 |
| hydrogen fluoride | O/C=C1/OC=CC1F | 1.41 ± 0.03 | 0.70 ± 0.03 |
| hydrogen sulfide | OC(S)c1ccco1 | 1.42 ± 0.02 | -0.35 ± 0.02 |
| ammonia | NC1C=CO/C1=C/O | 1.49 ± 0.03 | 0.45 ± 0.02 |
| aniline | OC(Nc1ccccc1)c1ccco1 | 1.50 ± 0.04 | -0.41 ± 0.04 |
| hydrogen cyanide | O=C[C@@]12C=C[C@@H](N=C1)O2 | 1.50 ± 0.03 | 0.82 ± 0.03 |
| pyridine | C1=C[C@@H]2N=C[C@H]1[C@H](c1ccco1)O2 | 1.54 ± 0.04 | 0.72 ± 0.04 |
| silane | [SiH3]OCc1ccco1 | 1.60 ± 0.02 | -1.68 ± 0.02 |
| N,N-dimethylvinylamine | CN(C)[C@@H]1COC=C2OC=C[C@@H]21 | 1.77 ± 0.04 | 0.20 ± 0.04 |